Isomers, calculated energies in kcal/mol (electronic energies, gas phase; best shapes found; from a machine-learned potential, ±0.6 kcal/mol)

| isomer | energy |
|---|---|
| CSN(Cc1ccccc1)C(=O)O | 0 |
| O=C(O)N1C[C@H]2C=CC=C[C@@H]2CS1 | 17 |
| CSN1CC2=C[C@H]3C=C[C@@H]2[C@]1(O)O3 | 76 |

---

| isomer | energy |
|---|---|
| C[C@H]1O[C@@H](O)NN1C | 0 |
| CC1OCN(O)N1C | 35 |
| CNC(C)OCN=O | 41 |
| C/C=N/N(O)COC | 46 |
| C=CN(C)N(O)CO | 51 |

---

| isomer | energy |
|---|---|
| C/C(Cl)=C(Cl)/C=N/N | 0 |
| C/C(Cl)=C(Cl)\C=N\N | 2 |
| CC1(Cl)C(Cl)=CN1N | 21 |
| C[C@]1(Cl)[C@H](Cl)C=[N+]1[NH-] | 24 |

---

| isomer | energy |
|---|---|
| C=C1C(C)CCCN1N | 0 |
| C=C(N=N)C(C)CCC | 13 |
| C=CCC(C)C(=C)NN | 18 |